Easiest reactions found, calculated (electronic energies, gas phase; reactants and products apart; closed-shell steps only)

CS(=O)(=O)C/N=C/c1ccc(Cl)cc1

| product | reaction energy (eV) | barrier (eV) | kind |
|---|---|---|---|
| CS(=O)(O)=C/N=C/c1ccc(Cl)cc1 | 1.75 ± 0.04 | 2.74 ± 0.04 | [1,3] hydrogen shift |
| C=S(=O)(O)C/N=C/c1ccc(Cl)cc1 | 2.00 ± 0.04 | 2.84 ± 0.04 | [1,3] hydrogen shift |


C[C+]1CCC(c2cccs2)C1

| product | reaction energy (eV) | barrier (eV) | kind |
|---|---|---|---|
| CC1CC/C(=C2\C=CC=[S+]2)C1 | -1.01 ± 0.03 | 0.91 ± 0.03 | hydrogen shift |
| C[C@@H]1C[C@@H]2[C@H](C1)[C@]21C=CC=[S+]1 | -0.30 ± 0.03 | 1.43 ± 0.03 |  |
| C[C@@]12CC[C@@H](C1)C1=[S+][C@H]2C=C1 | 1.67 ± 0.03 | 2.18 ± 0.04 | ring closure (ring of 6) |
| C[C@@]12CC[C@@H](C1)C1=[S+][C@@H]2C=C1 | 1.97 ± 0.03 | 2.56 ± 0.04 | ring closure (ring of 6) |


CPC(=O)C(C)C

| product | reaction energy (eV) | barrier (eV) | kind |
|---|---|---|---|
| C/P=C(/O)C(C)C | 0.39 ± 0.02 | 2.15 ± 0.02 | [1,3] hydrogen shift |
| CC(C)C1OP1C | 0.17 ± 0.02 | 2.76 ± 0.09 |  |
| CC(C)C1(O)CP1 | 0.59 ± 0.02 | 2.93 ± 0.09 |  |
| CPC(C)C.[C-]#[O+] | 0.22 ± 0.02 | 3.06 ± 0.02 | loss of carbon monoxide |
| CPC(O)=C(C)C | 0.44 ± 0.02 | 3.11 ± 0.02 | [1,3] hydrogen shift |
| C=P.CC(C)C=O | 1.41 ± 0.02 | 3.33 ± 0.02 |  |
| CCC.CP=C=O | 0.73 ± 0.02 | 3.50 ± 0.02 |  |


C[C+]1CCC(c2ccc(F)cc2)C1

| product | reaction energy (eV) | barrier (eV) | kind |
|---|---|---|---|
| C[C@@]12CC[C@@H](C1)C1=C[CH+]C(F)=C[C@@H]12 | -0.12 ± 0.04 | 0.28 ± 0.04 | ring closure (ring of 5) |
| C[C@@H]1C[C@@H]2[C@H](C1)C21C=C[C+](F)C=C1 | -0.10 ± 0.04 | 1.37 ± 0.04 |  |
| Fc1ccc(C2CC[CH+]CC2)cc1 | 0.44 ± 0.04 | 1.44 ± 0.04 |  |


CC=C1COC1.OC1=CNC1

| product | reaction energy (eV) | barrier (eV) | kind |
|---|---|---|---|
| C[C@@H](C1COC1)[C@]1(O)C=NC1 | -1.50 ± 0.03 | 1.19 ± 0.03 | addition |


C=C/C=C/OC.C=NC

| product | reaction energy (eV) | barrier (eV) | kind |
|---|---|---|---|
| COC1C=CCN(C)C1 | -1.29 ± 0.03 | 1.14 ± 0.03 | [4+2] cycloaddition |
| C=NCC(C)/C=C/OC | -0.93 ± 0.03 | 1.49 ± 0.03 | addition |
| C=CC(CN=C)COC | -0.74 ± 0.03 | 1.74 ± 0.03 | addition |
| C=CCC(/C=N/C)OC | -0.90 ± 0.03 | 3.89 ± 0.03 | addition |
| C/N=C/C(C)/C=C/OC | -1.05 ± 0.03 | 3.96 ± 0.03 | addition |


CCC(C)=C=N[C@@]1(Cl)O[C@@H]1C

| product | reaction energy (eV) | barrier (eV) | kind |
|---|---|---|---|
| CC[C@@](C)(C#N)[C@@H](C)C(=O)Cl | -2.42 ± 0.03 | 1.69 ± 0.03 |  |
| CC/C(C)=C/N=C(/Cl)C(C)=O | -1.33 ± 0.03 | 2.05 ± 0.03 |  |
| C=CC(O)(Cl)N=C=C(C)CC | -0.34 ± 0.03 | 2.50 ± 0.03 |  |


C[C+]1CCC(Cl)C1

| product | reaction energy (eV) | barrier (eV) | kind |
|---|---|---|---|
| C[C@@H]1CC[C@@H]2[Cl+][C@H]12 | 0.24 ± 0.02 | 0.57 ± 0.02 |  |
| CC1(Cl)C[CH+]CC1 | 0.55 ± 0.02 | 0.73 ± 0.02 |  |
| C1C[C@@H]2C[C@H]1C[Cl+]2 | -0.07 ± 0.02 | 1.05 ± 0.02 |  |
| CC1CC[C+](Cl)C1 | 0.12 ± 0.02 | 1.43 ± 0.02 | hydrogen shift |
| C[C@@H]1C[CH+][C@@H](Cl)C1 | 1.17 ± 0.02 | 1.53 ± 0.02 | hydrogen shift |
| ClC1CC[CH+]CC1 | 0.38 ± 0.02 | 1.54 ± 0.02 |  |


C#CC/C=N/C.O

| product | reaction energy (eV) | barrier (eV) | kind |
|---|---|---|---|
| C#CCC(O)NC | -0.52 ± 0.02 | 1.97 ± 0.02 | addition |
| C/N=C/C/C=C/O | -1.19 ± 0.02 | 2.43 ± 0.02 | addition |


CC(C)N=C=C=S

| product | reaction energy (eV) | barrier (eV) | kind |
|---|---|---|---|
| C=CC.N#CC=S | -0.35 ± 0.09 | 1.44 ± 0.09 | loss of propene |
| CC(C)=[N+]=C=C[S-] | -0.01 ± 0.09 | 1.97 ± 0.09 | [1,4] hydrogen shift |


BO.C/N=C\Cl

| product | reaction energy (eV) | barrier (eV) | kind |
|---|---|---|---|
| BO/C=N\C.Cl | 0.15 ± 0.02 | 1.36 ± 0.02 |  |
| BOC(Cl)NC | -0.48 ± 0.02 | 1.60 ± 0.02 | addition |
| C/N=C(\Cl)BO.[H][H] | -0.13 ± 0.02 | 1.74 ± 0.02 |  |


C=C=C1CCC(N)C1=O

| product | reaction energy (eV) | barrier (eV) | kind |
|---|---|---|---|
| C#CC1=C(O)C(N)CC1 | 0.31 ± 0.03 | 1.88 ± 0.03 | [1,5] hydrogen shift |
| C=C[C@@]12C[C@@H]1[C@@H](N)C2=O | 0.65 ± 0.03 | 3.72 ± 0.09 |  |
| C=C[C@@]12CC[C@@H](N1)C2=O | 0.38 ± 0.03 | 4.10 ± 0.03 |  |